Loss of isocyanic acid: 9 computed examples (electronic energies, gas phase; products apart; closed-shell steps only)

barrier, reaction energy in kJ/mol
CCC(S)(/C=C/Br)C(N)=O | CC/C(S)=C/CBr.N=C=O | 237 ± 3 | 43 ± 3
CC(C=O)N=C=O | C=CC=O.N=C=O | 315 ± 2 | 71 ± 2
CCC(C)COC#N | C=C(C)CC.N=C=O | 149 ± 2 | -38 ± 2
CCC(F)C(=N)O | CCCF.N=C=O | 384 ± 2 | 27 ± 2
C=C(C)C(CCC)C(N)=O | C=C(C)CCCC.N=C=O | 363 ± 3 | 71 ± 3
NC(=O)N1CC1F | FC1CN1.N=C=O | 219 ± 2 | 86 ± 2
C=C(C)C(CCC)C(N)=O | CCCC=C(C)C.N=C=O | 231 ± 3 | 66 ± 3
C=C1[C@H]([SiH3])[C@@]12NO2 | C=C=C[SiH3].N=C=O | 102 ± 9 | -296 ± 2
CCC(S)(/C=C/Br)C(N)=O | CCC(S)/C=C/Br.N=C=O | 358 ± 3 | 63 ± 3